Computed reactions and their energies (gas phase, no zero-point energy; products apart)

Reactant: C=CN(OC)C1NC1=O
Product: C/C=[N+](/OC)C1N=C1[O-]
Reaction energy: 9.9 ± 0.6 kcal/mol

Reactant: C=CN(OC)C1NC1=O
Product: C/C=N\C1NC1=O.C=O
Reaction energy: -23.9 ± 0.7 kcal/mol

Reactant: C=CN(OC)C1NC1=O
Product: C=C[NH+](OC)C1N=C1[O-]
Reaction energy: 25.1 ± 0.6 kcal/mol

Reactant: C=CN(OC)C1NC1=O
Product: C=CN(OC)C1N=C1O
Reaction energy: 8.1 ± 0.6 kcal/mol

Reactant: C=CC1(C)OCC=CN1S
Product: C=C/C=N/S.C=CC(C)=O
Reaction energy: 9.4 ± 0.7 kcal/mol

Reactant: C=CC1(C)OCC=CN1S
Product: CC1=CCC(/C=N/S)CO1
Reaction energy: -14.6 ± 0.7 kcal/mol

Reactant: C=CC1(C)OCC=CN1S
Product: C/C=C(/C)N(S)/C=C\C=O
Reaction energy: -1.4 ± 0.7 kcal/mol

Reactant: C=CC1(C)OCC=CN1S
Product: C=CC1(C)N=CC=CO1.S
Reaction energy: -2.1 ± 0.7 kcal/mol

Reactant: C=CC1(C)OCC=CN1S
Product: C=C=C(C)OCC/C=N/S
Reaction energy: 21.9 ± 0.7 kcal/mol

Reactant: C/C(=C1/C=CS1)C(C)Cl
Product: CC(=C=CC=S)C(C)Cl
Reaction energy: 7.7 ± 0.7 kcal/mol

Reactant: C/C(=C1/C=CS1)C(C)Cl
Product: C/C=C(/C)C1=CC(Cl)S1
Reaction energy: 0.7 ± 0.7 kcal/mol

Reactant: C/C(=C1/C=CS1)C(C)Cl
Product: C/C(Cl)=C(/C)[C-]1CC=[S+]1
Reaction energy: 35.1 ± 2.1 kcal/mol

Reactant: C/C(=C1/C=CS1)C(C)Cl
Product: C[C@H]1[C@H](Cl)C[C@@]12C=CS2
Reaction energy: 5.7 ± 0.6 kcal/mol

Reactant: C/C(=C1/C=CS1)C(C)Cl
Product: C=C(C1=CCS1)C(C)Cl
Reaction energy: -0.4 ± 0.6 kcal/mol

Reactant: C/C(=C1/C=CS1)C(C)Cl
Product: C/C(Cl)=C(\C)C1=CCS1
Reaction energy: -1.7 ± 0.6 kcal/mol

Reactant: C/C(=C1/C=CS1)C(C)Cl
Product: C[C@]1(C2=CCS2)C[C@H]1Cl
Reaction energy: 10.1 ± 0.6 kcal/mol